Calculated reactions, lowest barriers found (gas phase, electronic energies; products apart; machine-learned potential, ±0.03 eV)

reaction, barrier, reaction energy (eV)
C=CC(C#N)S/C=C\CCO>>C=CC=C=NC(C=S)CCO  1.49  0.98
C=CC(C#N)S/C=C\CCO>>C=CC=C=N.OCCC=C=S  2.44  1.80
C=CC(C#N)S/C=C\CCO>>C=C[C@H](C#N)SC[C@H]1CCO1  2.95  0.25
C=CC(C#N)S/C=C\CCO>>C=C/C=C\SC(C#N)C=C.O  3.08  0.31
C=CC(C#N)S/C=C\CCO>>C=C[C@H](C#N)S[C@H]1CCCO1  3.39  -0.56
C=CC(C#N)S/C=C\CCO>>C=C[C@H](C#N)S[C@@H]1CCCO1  3.39  -0.58